Isomers by computed energy, kJ/mol (gas phase, electronic energies; best shapes found; machine-learned potential)

isomer,energy
CC(F)P1S/C1=N/O,0
CC(F)/P=C(/S)N=O,106 ± 9
CC(F)PC(=S)N=O,118 ± 9
CC(F)/P=C(\[S-])[NH+]=O,138 ± 9
CC(F)/P=C1\SN1O,153 ± 9

isomer,energy
C=C/N=C1\OC(=C)C=C1N,0
C=C=NC1=C(N)CC(=C)O1,119 ± 3
C=C1CC2=C([N-]C=C[NH2+]2)O1,185 ± 3